Substituent effects on [R]CC(=O)NCS, computed (gas phase, electronic energies; products apart; closed-shell steps only; lowest routes found; machine-learned potential, ±3 kJ/mol)

R = 2-furyl: O=C(Cc1ccco1)NCS → Cc1ccco1.O=C=NCS

barrier relative to R = H, reaction energy (kJ/mol)
- H  0  76
- isopropyl  -2  88
- tert-butyl  5  82
- dihydroxyboryl  9  102
- benzyl  7  93
- 2-furyl  5  84
(R = H: 365 kJ/mol)